Isomers by computed energy, kJ/mol (gas phase, electronic energies; best shapes found; ±2 kJ/mol)

isomer,energy
CC(C)S(=O)(=O)Br,0
CS(=O)(=O)CCBr,27
CC(Br)S(C)(=O)=O,27
C=S(=O)(O)C(C)Br,219
CC(Br)=S(C)(=O)O,232

isomer,energy
CCCC(C)(O)Br,0
CCCC(Br)CO,14
CCCC(O)CBr,16
CCC(CO)CBr,31

isomer,energy
O=C1SCOC1O,0
O=CC(=O)SCO,27
O=CC(O)OC=S,65
OC1=C(O)SCO1,99
O[C@@]12O[C@@H]1OCS2,116

isomer,energy
C=NC(=S)[C@@H](F)C[C@](C)(F)Cl,0
C=N/C(S)=C(\F)CC(C)(F)Cl,26
C/N=C1\S[C@@]1(F)C[C@](C)(F)Cl,28
C=[NH+]/C([S-])=C(\F)CC(C)(F)Cl,92

isomer,energy
CN1CCC(=N)OC1=O,0
CN1CCC=NOC1=O,201
CN(C=O)C/C=C\N=O,309
C[NH+]1CC=C[N-]OC1=O,393
CN1CC=C[N-][OH+]C1=O,406

isomer,energy
C=C(C=C=O)CCCl,0
CC(=C=C=O)CCCl,49
C=C(C#CO)CCCl,128
C=C1/C(=C\O)C1CCl,144